Isomers, calculated energies in eV (electronic energies, gas phase; best shapes found; from a machine-learned potential, ±0.03 eV)

C=C1C(N)=CC(=O)C1S < NC1=CC(O)=CC12CS2 < NC1=C2CSC2C(O)=C1 < NC1=CC(O)=C2SCC12
0.00, 0.66, 1.26, 1.34

CC/C=C(\F)COC(N)=O < CC/C(C(N)=O)=C(\F)CO < CCC1=C(F)COC1(N)O < CC/C(C(=N)O)=C(\F)CO
0.00, 0.17, 0.64, 0.78

C=C1CCC2=C1C(=N)C(=S)O2 < CC1=C(C2=NC2=S)C(=O)CC1 < N=C1[C]SCC2=C1C(=O)CC2 < C=C1CCC(=O)/C1=C1N=C/1S < C=C1CCC(=O)/C1=C\C1=NS1 < C=C1CCC(=O)/C1=C1/NC1=S
0.00, 0.68, 1.20, 1.28, 1.32, 1.44

NCSSC(=O)CS < OC1(CS)NCSS1 < NCSSC1(O)CS1 < NCSS/C(O)=C/S < NCSOC(=S)CS
0.00, 0.16, 0.51, 0.52, 1.30

C=C/C=C(/F)Cl < CC#CC(F)Cl < CC=C=C(F)Cl < CC(F)C#CCl < CC(Cl)C#CF < CC1C(F)=C1Cl
0.00, 0.62, 0.80, 0.91, 1.36, 1.78

CC[C@@]1(C)CCN[C@@]1(C)O < CCC(C)(CCN)C(C)=O < C=C(O)C(C)(CC)CCN
0.00, 0.16, 0.74